[3,3] sigmatropic shift, calculated reaction energy (electronic energies, gas phase; closed-shell steps only; from a machine-learned potential, ±0.6 kcal/mol)

(reaction energy; kcal/mol)
CC1=C(CSC#N)C1 → C=C1CC1(C)N=C=S: -15
C=C=C(F)CSC=C → C=C(F)C(=C)CC=S: -21
CC1(C=S)CC=CC(Cl)=CO1 → CC1=CSC(Cl)(C=O)C=CC1: -8
CC1(C=S)CC=CC1 → C=CC1CC(C)=CS1: -3
C=NCC(C)(C=O)C(C)=O → C=NCO/C(C)=C(\C)C=O: 16
CC(=O)C1(C)CC=C(C)O1 → C=CC1(C)OC(C)=C(C)O1: 19